Calculated reactions (gas phase, electronic energies; relative to separate molecules; from a machine-learned potential)

reaction, barrier (kJ/mol)
C=C(SCCl)/C(C)=C(\N)O>>C/C(SCCl)=C(/C)C(=N)O  108 ± 3
C=C(SCCl)/C(C)=C(\N)O>>C=C(SCCl)/C(C)=C(\[NH3+])[O-]  153 ± 3
C=C(SCCl)/C(C)=C(\N)O>>CC1=C(SCCl)CC1(N)O  169 ± 3
C=C(SCCl)/C(C)=C(\N)O>>C/C(SCCl)=C(\C)C(=N)O  239 ± 3
C=C(SCCl)/C(C)=C(\N)O>>C=C(SCCl)C(C)C(=N)O  260 ± 3
SC1=C2N=CCC1CO2>>C=C/N=C1\OCC=C1S  94 ± 3
SC1=C2N=CCC1CO2>>S=C1C2=NCCC1CO2  143 ± 3
ClC[C@@]1(Cl)CC[C@@H]2C[C@@]21Br>>Cl.Cl/C=C1\CC[C@@H]2C[C@]12Br  217 ± 3
ClC[C@@]1(Cl)CC[C@@H]2C[C@@]21Br>>C=C1[C@H](Br)CC[C@]1(Cl)CCl  240 ± 3
ClC[C@@]1(Cl)CC[C@@H]2C[C@@]21Br>>C=C1CC[C@](Cl)(CCl)[C@H]1Br  284 ± 3
ClC[C@@]1(Cl)CC[C@@H]2C[C@@]21Br>>ClCC1(Cl)CCCC=C1Br  414 ± 3
CS/C([O-])=C/Cl>>CS/C=C(\[O-])Cl  123 ± 2
CS/C([O-])=C/Cl>>[CH2-]SC(=O)CCl  150 ± 2
CS/C([O-])=C/Cl>>[CH2-][SH+]/C([O-])=C/Cl  341 ± 2
C=N/C=N\C(=O)C(=C)C1=NC1>>C=C(C/N=C\N=C=O)C1=NC1  155 ± 3
C=N/C=N\C(=O)C(=C)C1=NC1>>O=C1N=C=NCCC1C1=NC1  357 ± 9
C=C(CS)P(O)[SiH3]>>O/P=C(/C[SiH3])CS  168 ± 2
C=C(CS)P(O)[SiH3]>>C=C1CS[SiH2]P1O.[H][H]  195 ± 2
C=C(CS)P(O)[SiH3]>>CC1(P(O)[SiH3])CS1  209 ± 2
C=C(CS)P(O)[SiH3]>>C=C(CS)P=[SiH2].O  244 ± 2
C=C(CS)P(O)[SiH3]>>C=CC[SH+]P([O-])[SiH3]  296 ± 2
C=C(CS)P(O)[SiH3]>>OP([SiH3])C1(S)CC1  305 ± 9
COC(O)C#N.NC#C/N=C/O>>CO[C@@H](O)C1=NC(N)=C=N[C@H]1O  128 ± 4
COC(O)C#N.NC#C/N=C/O>>COC(O)=C=NC(O)NC#CN  207 ± 4
C=NC(C)C(=N)NC(=C)C>>CC1=NC(=N)C(C)NCC1  164 ± 3
C=NC(C)C(=N)NC(=C)C>>C=NC(C)C(=N)N=C(C)C  286 ± 3
C[C@@H](Br)[C@@H](N)F>>C/C(Br)=C\N.F  211 ± 2
C[C@@H](Br)[C@@H](N)F>>CC(Br)C=N.F  218 ± 2
C[C@@H](Br)[C@@H](N)F>>Br.C=CC(N)F  236 ± 2
C[C@@H](Br)[C@@H](N)F>>C[C@H](N)[C@@H](F)Br  240 ± 2
C[C@@H](Br)[C@@H](N)F>>Br.C/C=C(\N)F  269 ± 2
C[C@@H](Br)[C@@H](N)F>>NC(F)CCBr  307 ± 2
C=C1CC(OP)ONS1>>C=C(CC(=O)OP)[SH]=N  144 ± 3
C=C1CC(OP)ONS1>>C=C1CC(OP)OS1=N  175 ± 9
C=C1CC(OP)ONS1>>C[C@@]12C[C@H](OP)ON1S2  315 ± 3
C=C1CC(OP)ONS1>>C=C(/C=C/OP)SNO  321 ± 3
C#C/C=C(N)/C(CCl)=C(\C)S>>C=C=CC(=N)/C(CCl)=C(\C)S  190 ± 3
C=C1CCC12CN2N>>CC1=C(CN=N)CC1  105 ± 2
C=C1CCC12CN2N>>CC1=C(/C=N\N)CC1  206 ± 9